Computed reactant, transition state and product (electronic energies, gas phase; from a machine-learned potential, ±0.5 kcal/mol)

ClN1C=CC=CC1 → ClC1C=CC=NC1 ([1,5] shift of a group)

13
reactant, positions in Å
C 0.15 1.33 0.33
C -0.42 0.58 1.29
C -0.81 -0.78 0.98
C -0.33 -1.39 -0.12
N 0.39 -0.69 -1.11
C 0.19 0.77 -1.05
Cl 2.11 -1.10 -0.95
H 0.54 2.32 0.53
H -0.52 0.94 2.30
H -1.42 -1.34 1.67
H -0.42 -2.45 -0.30
H -0.78 0.92 -1.54
H 0.95 1.23 -1.68

13
transition state, 17 kcal/mol above the reactant
C 0.29 1.19 0.27
C -0.36 0.48 1.26
C -0.87 -0.78 0.93
C -0.43 -1.38 -0.26
N 0.19 -0.71 -1.22
C 0.10 0.73 -1.12
Cl 2.41 -0.51 -0.24
H 0.77 2.13 0.47
H -0.41 0.85 2.27
H -1.44 -1.36 1.64
H -0.50 -2.45 -0.38
H -0.92 0.99 -1.44
H 0.80 1.18 -1.81

13
product, -28 kcal/mol relative to the reactant
C 0.60 1.00 0.23
C -0.22 0.29 1.26
C -0.79 -0.87 0.93
C -0.59 -1.43 -0.40
N -0.12 -0.79 -1.40
C 0.17 0.62 -1.17
Cl 2.34 0.58 0.51
H 0.56 2.07 0.35
H -0.27 0.70 2.26
H -1.36 -1.44 1.66
H -0.86 -2.47 -0.57
H -0.75 1.17 -1.39
H 0.92 0.94 -1.89

Bond lengths, start to saddle to product (Å; atoms in order): N5–Cl7 1.78, 2.44, 3.41; C1–Cl7 3.38, 2.76, 1.81


ON1C=CC=CC1 → C=C/C=C\C=N\O (ring opening)

14
reactant, positions in Å
C 0.02 -1.47 -0.07
C -0.75 -0.98 -1.06
C -0.74 0.44 -1.33
C -0.21 1.30 -0.44
N 0.54 0.86 0.67
C 0.98 -0.54 0.60
O -0.27 1.08 1.84
H -0.03 -2.51 0.23
H -1.43 -1.62 -1.60
H -1.26 0.83 -2.20
H -0.34 2.37 -0.50
H 1.21 -0.85 1.61
H 1.92 -0.52 0.04
H 0.30 1.61 2.40

14
transition state, 24 kcal/mol above the reactant
C -0.01 -1.59 -0.05
C -0.59 -1.02 -1.18
C -0.59 0.36 -1.37
C -0.36 1.25 -0.31
N 0.43 1.03 0.73
C 1.02 -0.87 0.56
O -0.09 1.71 1.86
H -0.43 -2.47 0.41
H -1.21 -1.62 -1.84
H -1.09 0.77 -2.23
H -0.95 2.16 -0.26
H 1.38 -1.15 1.54
H 1.76 -0.42 -0.09
H 0.69 1.85 2.40

14
product, 6 kcal/mol relative to the reactant
C 0.04 -1.79 0.00
C -0.56 -1.01 -1.07
C -0.81 0.31 -1.18
C -0.59 1.40 -0.25
N 0.41 1.48 0.54
C 1.06 -1.45 0.80
O 0.31 2.65 1.32
H -0.38 -2.79 0.11
H -0.92 -1.61 -1.90
H -1.35 0.61 -2.07
H -1.32 2.21 -0.25
H 1.41 -2.15 1.55
H 1.55 -0.50 0.72
H 1.11 2.62 1.84

Bond lengths, start to saddle to product (Å; atoms in order): N5–C6 1.47, 2.00, 3.02